Calculated relative energies of isomers, kcal/mol (electronic energies, gas phase; best shapes found; machine-learned potential)

CS(=O)NC(=S)NCO  0.0
C[S+](O)/N=C(\[S-])NCO  5.5 ± 0.6
CS(=O)N/C(S)=N\CO  17.0 ± 0.7
CS(=O)/N=C(\[S-])[NH2+]CO  26.8 ± 0.6

---

C=C(OC)C(C)(O)CC=S  0.0
C=C(OC)C(C)(O)/C=C/S  2.5 ± 0.7
CO[C@]1(O)C[C@@]1(C)/C=C/S  8.8 ± 0.7
CO[C@]1(C)[C@@H](C=S)[C@@]1(C)O  9.6 ± 0.7
CO[C@]1(C)[C@@H]([C]S)[C@@]1(C)O  49.4 ± 0.7

---

COC(OC=O)/C(S)=C\S  0.0
CO[C@H]1O[C@H](O)S/C1=C/S  0.7 ± 0.7
COC(O)/C(=C\S)SC=O  3.8 ± 0.7

---

CC(Cl)CCCC=O  0.0
C[C@H](Cl)[C@H]1CCCO1  0.3 ± 0.6
C=CC[C@@H](O)[C@H](C)Cl  9.0 ± 0.6
C/C(Cl)=C/CCCO  10.8 ± 0.6
CC(Cl)/C=C/CCO  11.9 ± 0.6

---

CC1C=C[SiH2]S1  0.0
C1=C[SiH2]SCC1  2.3 ± 0.4
CC/C=C\[SiH]=S  9.6 ± 0.4
C=C/C=C\[SiH2]S  16.6 ± 0.4
C=C/C=[SiH]\SC  38.0 ± 0.4
C#CCCS[SiH3]  43.1 ± 0.4

---

C=C(C)NC(=S)N[Si](C)(C)C  0.0
C=CCNC(=S)N[Si](C)(C)C  6.0 ± 0.8
CCC1N=C(N[Si](C)(C)C)S1  8.8 ± 0.8
C[Si](C)(C)NC(=S)NC1CC1  9.7 ± 0.8
C[Si](C)(C)N/C(S)=N\C1CC1  27.2 ± 0.8
C[Si](C)(C)/N=C(/S)NC1CC1  28.1 ± 0.8

---

CS(=O)(=O)NC(=S)NCO  0.0
CS(=O)(O)=NC(=S)NCO  21.0 ± 0.7
C=S(=O)(O)NC(=S)NCO  50.5 ± 0.7

---

Fc1ccc(NC(=S)Nc2ccco2)cc1  0.0
Fc1ccc(N/C(S)=N\c2ccco2)cc1  8.5 ± 1.1
Fc1ccc(/N=C(\[S-])[NH2+]c2ccco2)cc1  30.4 ± 1.1

---

OCCNC(=S)NCl  0.0
OCCN/C(S)=N\Cl  8.6 ± 0.6
N=C(NCl)SCCO  10.6 ± 0.6
SC1(NCl)NCCO1  12.8 ± 0.6
OCC[NH2+]/C([S-])=N/Cl  17.1 ± 0.6
OCC/N=C(/S)NCl  19.8 ± 0.6
OCC/N=C(\[S-])[NH2+]Cl  32.4 ± 0.6

---

C[C@H](F)[C@@](O)(Cl)CC=O  0.0
C[C@](F)(Cl)[C@@H](O)CC=O  3.0 ± 0.6
C[C@H](F)[C@@](O)(Cl)/C=C/O  11.3 ± 0.6